Reactions found by calculation (electronic energies, gas phase; relative to separate molecules; products apart, ions in contact; machine-learned potential)

CCC(=C=C=[CH2:1])C(O)=[CH2:2] → CCC1=C(O)[CH2:2][CH2:1]C#C1 (ring closure (ring of 6)): formed C1-C2; barrier 50.5 ± 0.4 kcal/mol; ΔE = 19.1 ± 0.4 kcal/mol

C=C=C=C(CC)C(=[CH2:1])[OH:2] → C=C=C=C(CC)C([CH3:1])=[O:2] ([1,3] hydrogen shift): broken O2-H3; formed C1-H3; barrier 58.1 ± 0.4 kcal/mol; ΔE = -11.0 ± 0.4 kcal/mol

C=C([C:2](=C=C=[CH2:1])CC)[OH:3] → C=C1[C:2](C#C[CH3:1])(CC)[O:3]1 (rearrangement): broken O3-H4; formed C1-H4, C2-O3; barrier 66.6 ± 0.4 kcal/mol; ΔE = 15.2 ± 0.4 kcal/mol


FC1CC[C:2]1=[NH:1].NNC(=[O:3])[OH:4] → NNC([O:3][C@:2]1([NH2:1])CC[C@H]1F)=[O:4] (addition): broken O4-H5; formed N1-H5, C2-O3; barrier 8.3 ± 0.8 kcal/mol; ΔE = -16.8 ± 0.8 kcal/mol

FC1CC[C:2]1=[NH:1].N[NH:3]C(=O)O → N[N:3](C(=O)O)[C@:2]1([NH2:1])CC[C@H]1F (addition): broken N3-H4; formed N1-H4, C2-N3; barrier 35.4 ± 0.8 kcal/mol; ΔE = -19.1 ± 0.8 kcal/mol

N=[C:1]1CC[CH:2]1F.O=C(O)[NH:4][NH2:3] → N=[C:1](CC[CH2:2]F)[NH2+:3]/[N:4]=C(\[O-])O (two become one): broken C1-C2, N4-H5; formed C1-N3, C2-H5; barrier 59.9 ± 0.8 kcal/mol; ΔE = -9.6 ± 0.8 kcal/mol


FC1=N[C:1](F)([Br:2])[PH:3]CC1 → FC1=N[C:1](F)=[P:3]CC1.[BrH:2] (loss of hydrogen bromide): broken C1-Br2, P3-H4; formed Br2-H4; barrier 36.7 ± 0.6 kcal/mol; ΔE = 11.9 ± 0.6 kcal/mol

FC1=N[C:1](Br)([F:2])PC[CH2:3]1 → FC1=[CH:3]CP[C:1](Br)=N1.[FH:2] (loss of hydrogen fluoride): broken C1-F2, C3-H4; formed F2-H4; barrier 50.2 ± 0.6 kcal/mol; ΔE = 14.1 ± 0.6 kcal/mol

FC1=N[C:1](Br)([F:2])[PH:3]CC1 → FC1=N[C:1](Br)=[P:3]CC1.[FH:2] (loss of hydrogen fluoride): broken C1-F2, P3-H4; formed F2-H4; barrier 52.3 ± 0.7 kcal/mol; ΔE = 7.5 ± 0.6 kcal/mol

FC1=N[C:1](F)(Br)[PH:2][CH2:3][CH2:4]1 → FC(/N=[C:1](\F)Br)=[CH2:4].[PH:2]=[CH2:3] (retro-[4+2] cycloaddition): broken C1-P2, C3-C4; barrier 59.6 ± 0.6 kcal/mol; ΔE = 50.9 ± 0.6 kcal/mol

FC1(Br)N=[C:2]([F:1])[CH2:3]CP1 → FC1(Br)N=[C:2]=[CH:3]CP1.[FH:1] (loss of hydrogen fluoride): broken F1-C2, C3-H4; formed F1-H4; barrier 85.0 ± 0.6 kcal/mol; ΔE = 51.0 ± 0.6 kcal/mol


CSC(=O)[CH:1]=S.ON1CCC1=[CH2:2] → CSC(=O)[CH:1]([S-])[CH2:2]C1=[N+](O)CC1 (addition): formed C1-C2; barrier 8.9 ± 0.8 kcal/mol; ΔE = -4.2 ± 0.8 kcal/mol


C/[C:1](=[NH+]/CCO)O[BH2-:2]C → C[CH:1](NCCO)O[BH:2]C ([1,3] hydrogen shift): broken B2-H3; formed C1-H3; barrier 21.0 ± 0.6 kcal/mol; ΔE = -19.5 ± 0.6 kcal/mol

C[BH2-:2]O/C(=[NH+]\CCO)[CH3:1] → C[BH:2]OC(NCCO)=[CH2:1].[H:3][H:4] (loss of hydrogen): broken C1-H3, B2-H4; formed H3-H4; barrier 36.9 ± 0.7 kcal/mol; ΔE = 17.5 ± 0.6 kcal/mol

C[BH2-][O:2]/[C:1](C)=[NH+]\CC[OH:3] → C[BH2-][OH+:2][C:1]1(C)NCC[O:3]1 (rearrangement): broken O3-H4; formed C1-O3, O2-H4; barrier 48.6 ± 0.7 kcal/mol; ΔE = 16.2 ± 0.6 kcal/mol

C[BH2-]O/[C:1](C)=[NH+:2]\CC[OH:3] → C[BH2-]O[C:1]1(C)[NH2+:2]CC[O:3]1 (rearrangement): broken O3-H4; formed C1-O3, N2-H4; barrier 60.7 ± 0.6 kcal/mol; ΔE = 14.1 ± 0.7 kcal/mol

C/C(O[BH2-:3]C)=[NH+:1]/[CH2:2]CO → CC(O[BH:3]C)=[NH:1].OC[CH3:2] (loss of ethanol): broken N1-C2, B3-H4; formed C2-H4; barrier 67.9 ± 0.7 kcal/mol; ΔE = -10.7 ± 0.6 kcal/mol

C[BH2-]O/C(C)=[NH+]\[CH2:1][CH2:2][OH:3] → C[BH2-]O/C(C)=[NH+]\[CH3:1].[CH2:2]=[O:3] (loss of formaldehyde): broken C1-C2, O3-H4; formed C1-H4; barrier 100.0 ± 0.6 kcal/mol; ΔE = 21.2 ± 0.6 kcal/mol


C/C(=[O+]/C[c:2]1ccc(N)cc1)[OH:1] → CC(OC[CH:2]1C=CC(=[NH2+])C=C1)=[O:1] ([1,5] hydrogen shift): broken O1-H3; formed C2-H3; barrier 11.1 ± 0.8 kcal/mol; ΔE = -0.3 ± 0.8 kcal/mol

Nc1ccc([CH2:3]/[O+:2]=C(\O)[CH3:1])cc1 → OC(=[CH2:1])[OH:2].[NH2+]=C1C=CC(=[CH2:3])C=C1 (fragmentation): broken C1-H4, O2-C3; formed O2-H4; barrier 78.7 ± 0.8 kcal/mol; ΔE = 22.9 ± 0.8 kcal/mol

C/[C:1](O)=[O+:2]/C[c:3]1ccc(N)cc1 → C[C:1]O.[NH2+]=C1C=C[C:3]2(C=C1)C[O:2]2 (fragmentation): broken C1-O2; formed O2-C3; barrier 109.4 ± 0.8 kcal/mol; ΔE = 96.8 ± 0.9 kcal/mol